Calculated reactions, lowest barriers found (electronic energies, gas phase; relative to separate molecules; products apart, ions in contact; closed-shell steps only; from a machine-learned potential)

reaction, reaction energy, barrier (kcal/mol)
CC(=O)C(=O)F.CSB(C)C >> C/C(O)=C(/[O-])F.C=[S+]B(C)C  47 ± 2  55 ± 2
CC(=O)C(=O)F.CSB(C)C >> CB(C)SCC(=O)C(C)=O.F  -2 ± 1  62 ± 1
CC(=O)C(=O)F.CSB(C)C >> CSB(C)CC(C)(O)C(=O)F  -16 ± 1  72 ± 1
COC(O)CN(C)S >> COC(O)C[NH+](C)[S-]  6 ± 1  31 ± 1
COC(O)CN(C)S >> CN(S)CC=O.CO  15 ± 1  48 ± 1
COC(O)CN(C)S >> C.OC1CN(S)CO1  -1 ± 1  94 ± 1
CC[C@@]1(C)C[C@]1(N)[C@H](Cl)Br >> CC[C@@]1(C)C[C@]1([NH3+])[C-](Cl)Br  62 ± 1  65 ± 1
CC[C@@]1(C)C[C@]1(N)[C@H](Cl)Br >> CCC(C)(C)/C(N)=C(/Cl)Br  -2 ± 1  67 ± 2
CC[C@@]1(C)C[C@]1(N)[C@H](Cl)Br >> CC[C@](C)(Cl)[C@]1(N)C[C@H]1Br  -1 ± 1  79 ± 1
CC[C@@]1(C)C[C@]1(N)[C@H](Cl)Br >> CCC1(C)CC1=N.ClCBr  36 ± 1  91 ± 1
C=C1CC(N)=CNN1 >> N=CC1(N)CC(=N)C1  -11 ± 1  30 ± 1
C=C1CC(N)=CNN1 >> C=C([NH-])CC(=[NH2+])C=N  22 ± 2  32 ± 2
C=C1CC(N)=CNN1 >> CC1=NNC=C(N)C1  -19 ± 1  52 ± 1
C=C1CC(N)=CNN1 >> CC1=[NH+]NC=C([NH-])C1  32 ± 1  55 ± 1
CCC(COC)PN >> CC/C=C\OC.NP  26 ± 1  58 ± 1
CCC(COC)PN >> CCC(=P)COC.N  25 ± 1  62 ± 1
CCC(COC)PN >> CC/C=P/N.COC  20 ± 1  81 ± 2
CCC(COC)PN >> CC.COC/C=P\N  16 ± 1  88 ± 2
CCC(COC)PN >> CCCCOC.N=P  32 ± 1  92 ± 1
CCC(COC)PN >> CCCCP(N)OC  -29 ± 1  102 ± 1
C=C1O[C@@H]2N[C@H]12 >> N=CC1CC1=O  -19 ± 1  44 ± 1
C=C1O[C@@H]2N[C@H]12 >> C=C(O)C1C=N1  -9 ± 1  44 ± 1
C=C1O[C@@H]2N[C@H]12 >> C=C1CN=CO1  -46 ± 1  57 ± 1
C=C=C1CO/C(=N/N)C1=C >> C=C=C1COC(N=N)=C1C  1 ± 1  31 ± 1
C=C=C1CO/C(=N/N)C1=C >> C#CC1=C(C)/C(=N\N)OC1  -6 ± 1  45 ± 1
C=C=C1CO/C(=N/N)C1=C >> C=C=C1CO[C@@]2(N=N)C[C@@H]12  20 ± 1  73 ± 1
C=N[C@@]1(C)[C@H](C)SNC1(C)C >> C=CSNC(C)(C)/C(C)=N/C  15 ± 1  57 ± 1
C=N[C@@]1(C)[C@H](C)SNC1(C)C >> C=N[C@](C)(C(=C)C)[C@H](C)SN  16 ± 1  75 ± 1
C=N[C@@]1(C)[C@H](C)SNC1(C)C >> C=CC(C)(N=C)C(C)(C)NS  22 ± 1  76 ± 1
C=N[C@@]1(C)[C@H](C)SNC1(C)C >> C.C=N[C@]1(C)C(C)=NS[C@H]1C  7 ± 1  86 ± 2
C=N[C@@]1(C)[C@H](C)SNC1(C)C >> CC1(C)NS[C@H]2CCN[C@@]21C  1 ± 1  102 ± 1
C=N[C@@]1(C)[C@H](C)SNC1(C)C >> C[C@@H]1SN2CN[C@]1(C)C2(C)C  -6 ± 1  103 ± 1
NC1(N=C=O)O[SiH2]1 >> NC1=NC(=O)O[SiH2]1  -45 ± 1  2 ± 1
NC1(N=C=O)O[SiH2]1 >> NC1=NC(=O)[SiH2]O1  -39 ± 1  22 ± 1
NC1(N=C=O)O[SiH2]1 >> N#CO[SiH2]C(N)=O  -26 ± 1  27 ± 1
C[C@@H]1C[C@](C)(CF)[C@@H](O)P1 >> C[C@@H]1C[C@](C)(CF)C=P1.O  7 ± 1  56 ± 1
C[C@@H]1C[C@](C)(CF)[C@@H](O)P1 >> C[C@@H](P)C[C@@](C)(C=O)CF  12 ± 1  78 ± 1
C[C@@H]1C[C@](C)(CF)[C@@H](O)P1 >> C[C@H](CF)C[C@@H](C)PC=O  11 ± 1  88 ± 1
N[C@@H]1N[C@H]1SS >> N.SSC1C=N1  26 ± 1  57 ± 1
N[C@@H]1N[C@H]1SS >> N=CC(N)SS  -13 ± 1  61 ± 1
N[C@@H]1N[C@H]1SS >> N[C@@H]1NS[C@H]1S  3 ± 1  67 ± 1
C/C=C(/CCO)C(O)O >> C/C=C(\C=O)CCO.O  5 ± 1  45 ± 1
C/C=C(/CCO)C(O)O >> C/C=C/CCO.O=CO  -2 ± 1  72 ± 1